Calculated relative energies of isomers, kcal/mol (gas phase, no zero-point energy; best shapes found; ±0.5 kcal/mol)

| isomer | energy |
|---|---|
| C[C@@H]1PCC[C@@H]1Cl | 0.0 |
| ClCC1CCCP1 | 1.9 |
| CC(CCl)P1CC1 | 16.6 |
| C=CPC(C)CCl | 21.4 |
| C=CPC(Cl)CC | 22.2 |

| isomer | energy |
|---|---|
| O=C1CCOC=C1Cl | 0.0 |
| C=C/C(O)=C(/Cl)C=O | 8.8 |
| OC1=C(Cl)COC=C1 | 9.2 |
| OC1=CCOC=C1Cl | 13.3 |
| OC1=C(Cl)[C@@H]2O[C@@H]2C1 | 18.8 |